Loss of water: 15 computed examples (electronic energies, gas phase; products apart; closed-shell steps only)

barrier, reaction energy in kcal/mol
OOP1CC(CF)=CO1>>O.[O-][p+]1cc(CF)co1  13.5 ± 2.1  -43.7 ± 0.6
CC(C)=C(F)C(C)(O)O>>CC(=O)C(F)=C(C)C.O  42.0 ± 0.6  +3.1 ± 0.6
CCC(Cl)CC(O)O>>CCC(Cl)CC=O.O  47.2 ± 0.6  +11.5 ± 0.6
CC[C@@H]1NN[C@]1(C)O>>CCC1NN=C1C.O  57.0 ± 0.6  +9.8 ± 0.6
CNC(=O)CCO>>C=CC(=O)NC.O  60.9 ± 0.5  +14.6 ± 0.5
CC1=C(O)NCCC1C>>CC1=C=NCCC1C.O  68.6 ± 0.6  +51.8 ± 0.6
O=C1OCCC[C@@]1(O)[C@H](F)[SiH3]>>O.O=C1OCCC=C1C(F)[SiH3]  74.5 ± 0.8  +8.9 ± 0.8
CSCNC(=O)CCCO>>C=CCC(=O)NCSC.O  74.7 ± 0.7  +14.5 ± 0.7
C=CCS[C@@](C)(O)[C@H](C)F>>C=CCSC(=C)C(C)F.O  75.0 ± 0.7  +16.8 ± 0.7
CC(=O)NCCCO>>C=CCNC(C)=O.O  75.4 ± 0.6  +17.4 ± 0.6
C/C(Cl)=C(\C)C(C)(O)Br>>C=C(Br)/C(C)=C(/C)Cl.O  75.7 ± 0.6  +16.2 ± 0.6
CC(C)(O)C(O)Cl>>CC(C)=C(O)Cl.O  78.6 ± 0.5  +18.1 ± 0.5
CC(=O)NCC(=O)O>>CC(=O)NC=C=O.O  80.3 ± 0.6  +42.3 ± 0.6
C/C(O)=C\O[SiH](C)C>>C=C=CO[SiH](C)C.O  84.4 ± 0.6  +31.5 ± 0.6
C=CCNC(=O)COS(=O)(=O)O>>C=CCN1C(=O)COS1(=O)=O.O  85.8 ± 0.8  +16.9 ± 0.8